CC#CC1=CC(=O)C=CC1=O with 6 partners: lowest computed barriers found (gas phase, electronic energies; relative to separate molecules; products in contact; from a machine-learned potential)

| partner | products | barrier (kcal/mol) | reaction energy (kcal/mol) |
|---|---|---|---|
| vinyl alcohol | CC#CC1=CC(=O)CC(CC=O)C1=O | 25.4 ± 0.6 | -28.9 ± 0.6 |
| formonitrile oxide | CC#C[C@@]12C=NO[C@@H]1C(=O)C=CC2=O | 12.8 ± 1.0 | -30.7 ± 1.1 |
| methylamine | CC#C[C@@H]1C(=O)C=CC(=O)[C@H]1NC | 37.9 ± 0.9 | -9.5 ± 0.9 |
| trimethylamine | C=[N+](C)C.CC#Cc1cc(O)ccc1[O-] | 36.9 ± 2.3 | 27.0 ± 2.3 |
| methanethiol | CSC(C)=C=C1CC(=O)C=CC1=O | 35.0 ± 0.9 | -19.5 ± 0.9 |
| borane | BC1(C#CC)CC(=O)C=CC1=O | -3.5 ± 0.9 | -23.4 ± 0.8 |